Computed reactions and their energies (gas phase, no zero-point energy; reactants and products apart; ±0.6 kcal/mol)

CC(=O)OC(=O)CS.CN
→ CNC(C)(O)OC(=O)CS: reaction energy -11 kcal/mol

CC1=CC[C@H]2C[C@@]12F
→ CC1=C(F)CC=CC1: reaction energy -15 kcal/mol
→ C=C/C(C)=C(/F)C=C: reaction energy 4 kcal/mol
→ C=C1C(C)=CCC1F: reaction energy -12 kcal/mol
→ CC1=CCC=C1CF: reaction energy -11 kcal/mol
→ CC1=C(F)C=CCC1: reaction energy -14 kcal/mol
→ CC1=CCC2C=C12.F: reaction energy 56 kcal/mol
→ CC1=CCC2=C1C2.F: reaction energy 60 kcal/mol
→ CC1=CCCC=C1F: reaction energy -13 kcal/mol